Calculated relative energies of isomers, kcal/mol (gas phase, no zero-point energy; best shapes found)

CO/C(CC=O)=N/OS  0.0
COC(O)(CC=S)N=O  3.2 ± 0.6
CO[C@@]1(N=O)C[C@H](S)O1  12.2 ± 0.6

---

C[C@@]1(C=N)C2=COC[C@@H]21  0.0
C=C1[C@@H]2CON=C[C@]12C  3.7 ± 0.6
C#CC1CONC=C1C  8.9 ± 0.6

---

C=CN(C=O)CC  0.0
C=C/N=C/OCC  17.1 ± 0.5
CCOC1CC=N1  33.3 ± 0.5

---

O/C(Cl)=C1/SC1Cl  0.0
[OH+]=C(Cl)/C([S-])=C\Cl  18.2 ± 2.1
OC(Cl)(Cl)C1=CS1  24.3 ± 0.5

---

CC1(C)CC(C)(N)S1  0.0
C=C(C)CC(C)(N)S  7.3 ± 0.6
C=C(C)CC(C)([NH3+])[S-]  30.4 ± 0.6

---

CC(=O)O/C=C\OC=N  0.0
C=C1OC=COC(N)O1  22.2 ± 0.6
C=C(OC=N)OCC=O  25.6 ± 0.6
C=C(OC=N)O/C=C\O  27.6 ± 0.7
C=C(O)O/C=C\OC=N  29.1 ± 0.7